Calculated barriers (gas phase, electronic energies; machine-learned potential, ±0.6 kcal/mol)

# N[C@]1(Cl)CC=N[C@]1(S)Cl

| product | barrier (kcal/mol) |
|---|---|
| Cl.N=C1CC=NC1(S)Cl | 27.3 |
| Cl.NC1(Cl)C=CN=C1S | 30.3 |
| Cl.NC1(Cl)CC=NC1=S | 35.0 |
| N[C@]1(Cl)CC=[NH+][C@]1([S-])Cl | 36.1 |